Calculated reactions, lowest barriers found (gas phase, no zero-point energy; products apart; closed-shell steps only; machine-learned potential)

Start: N#CC1=C2[C@@H](O)[C@@]12Cl

| product | reaction energy (kcal/mol) | barrier (kcal/mol) | kind |
|---|---|---|---|
| N#CC1=C(Cl)C(O)=C1 | -16.8 ± 0.6 | 44.5 ± 0.6 |  |

Start: B/C=C(\F)C(C)C

| product | reaction energy (kcal/mol) | barrier (kcal/mol) | kind |
|---|---|---|---|
| CC(C)C1(F)BC1 | 23.9 ± 0.5 | 59.0 ± 0.5 |  |
| BC=C=C(C)C.F | 24.2 ± 0.5 | 76.4 ± 0.5 | loss of hydrogen fluoride |
| B/C=C(\F)C=C.C | 20.0 ± 0.5 | 79.3 ± 2.1 | loss of methane |
| BC[C@@]1(F)C[C@H]1C | 16.9 ± 0.5 | 87.1 ± 0.5 |  |

Start: COC1=C(C2NC=CCO2)C1

| product | reaction energy (kcal/mol) | barrier (kcal/mol) | kind |
|---|---|---|---|
| C=CC=N.COC1=C(C=O)C1 | 14.7 ± 0.8 | 39.2 ± 0.8 | retro-[4+2] cycloaddition |
| COC1=C(/C=N/C=C\CO)C1 | 3.1 ± 0.8 | 56.6 ± 0.8 |  |
| COC1=CC/1=C\OC/C=C\N | 23.0 ± 0.8 | 72.5 ± 0.8 |  |